Computed reactions, easiest found (gas phase, no zero-point energy; products apart; closed-shell steps only; from a machine-learned potential, ±0.6 kcal/mol)

From CNC(=O)C(C)(N)N
* CNC(=O)C(C)=N.N, activation energy 52.1 kcal/mol, ΔE 12.5 kcal/mol
* CN[C@]1(O)N[C@]1(C)N, activation energy 57.2 kcal/mol, ΔE 38.0 kcal/mol
* CNC1(O)CC1(N)N, activation energy 77.2 kcal/mol, ΔE 40.6 kcal/mol
* CC(N)N.CN=C=O, activation energy 91.3 kcal/mol, ΔE 23.7 kcal/mol

* * *

From C=NSC(C)(CC)C1(C)CC1
* C/C=C(\C)C1(C)CC1.C=NS, activation energy 57.7 kcal/mol, ΔE 23.4 kcal/mol
* C[C@H]1CNS[C@]1(C)C1(C)CC1, activation energy 89.0 kcal/mol, ΔE -13.9 kcal/mol
* C=NS/C(C)=C/C.CC1CC1, activation energy 114.6 kcal/mol, ΔE 22.4 kcal/mol